Calculated start, saddle point and product (electronic energies, gas phase; ±0.6 kcal/mol)

CC1=C(S)C(F)C=N1 → CC1=NCC(F)=C1S ([1,5] hydrogen shift)

14
reactant, positions in Å
C -2.002 -0.730 0.380
C -0.564 -0.391 0.289
C 0.077 0.446 -0.545
S -0.592 1.351 -1.874
C 1.546 0.332 -0.254
F 2.175 1.540 -0.027
C 1.519 -0.572 0.952
N 0.349 -1.019 1.218
H -2.179 -1.754 0.051
H -2.329 -0.661 1.417
H -2.597 -0.057 -0.234
H 0.171 2.438 -1.695
H 2.063 -0.158 -1.084
H 2.393 -0.850 1.527

14
transition state, 30 kcal/mol above the reactant
C -1.944 -0.738 0.284
C -0.502 -0.369 0.300
C 0.131 0.560 -0.533
S -0.564 1.495 -1.840
C 1.492 0.482 -0.178
F 2.468 1.295 -0.565
C 1.583 -0.498 0.892
N 0.357 -1.006 1.130
H -2.105 -1.627 -0.324
H -2.270 -0.962 1.297
H -2.544 0.069 -0.129
H -0.405 2.705 -1.289
H 1.869 -0.762 -0.390
H 2.464 -0.730 1.466

14
product, -6 kcal/mol relative to the reactant
C -1.963 -0.681 0.271
C -0.497 -0.433 0.256
C 0.160 0.530 -0.653
S -0.615 1.515 -1.882
C 1.462 0.443 -0.347
F 2.462 1.119 -0.887
C 1.661 -0.547 0.747
N 0.323 -1.045 1.043
H -2.302 -1.024 -0.707
H -2.194 -1.430 1.022
H -2.503 0.240 0.489
H -0.376 2.700 -1.307
H 2.307 -1.371 0.437
H 2.100 -0.098 1.639

Changing bonds at start, saddle and product (Å; atoms numbered as listed): C5–H13 1.09, 1.32, 2.15; C7–H13 2.15, 1.34, 1.09


C=C=C(Br)C(=C=N)C(C)=N → C=C1N[C]C(C(C)=N)=C1Br (ring closure (ring of 5))

17
reactant, positions in Å
C -2.221 2.017 -1.572
C -1.559 0.917 -1.333
C -0.892 -0.177 -1.084
Br -1.049 -1.643 -2.304
C -0.038 -0.395 0.096
C -0.627 -0.406 1.282
N -1.183 -0.550 2.356
C 1.429 -0.550 -0.026
C 2.183 -0.871 1.229
N 2.065 -0.425 -1.125
H -1.787 2.809 -2.167
H -3.219 2.160 -1.181
H -1.341 0.282 2.917
H 2.067 -0.071 1.962
H 3.235 -0.987 0.990
H 1.806 -1.788 1.682
H 1.431 -0.210 -1.895

17
transition state, 34 kcal/mol above the reactant
C -2.804 1.528 -0.862
C -1.830 0.679 -0.578
C -0.656 0.107 -0.980
Br -0.611 -0.577 -2.738
C 0.375 -0.107 -0.020
C -0.047 0.507 1.148
N -1.255 0.716 1.406
C 1.651 -0.846 -0.109
C 2.243 -1.242 1.214
N 2.270 -1.166 -1.180
H -2.685 2.265 -1.648
H -3.734 1.523 -0.310
H -1.552 1.574 1.857
H 2.440 -0.362 1.826
H 3.168 -1.781 1.039
H 1.548 -1.876 1.767
H 1.778 -0.834 -2.005

17
product, -6 kcal/mol relative to the reactant
C -2.804 1.342 -0.835
C -1.671 0.879 -0.301
C -0.565 0.155 -0.916
Br -0.627 -0.284 -2.730
C 0.373 -0.104 0.029
C -0.099 0.442 1.345
N -1.272 0.991 1.046
C 1.673 -0.806 -0.081
C 2.291 -1.256 1.208
N 2.294 -1.027 -1.177
H -3.005 1.198 -1.886
H -3.531 1.865 -0.233
H -1.844 1.453 1.733
H 2.492 -0.397 1.846
H 3.211 -1.788 0.987
H 1.607 -1.897 1.763
H 1.778 -0.656 -1.972

Changing bonds at start, saddle and product (Å; atoms numbered as listed): C2–N7 3.99, 2.07, 1.41